[R]CS(C)(=O)=O ([1,3] hydrogen shift): computed barriers for 36 substituents R (gas phase, no zero-point energy; closed-shell steps only; lowest routes found; machine-learned potential, ±0.6 kcal/mol)

R = carboxy: CS(=O)(=O)CC(=O)O → C=S(=O)(O)CC(=O)O

barrier, reaction energy (kcal/mol)
R = amino, 62, 45
R = isopropyl, 62, 47
R = methyl, 63, 46
R = 4-chlorophenyl, 63, 46
R = chloromethyl, 63, 46
R = allyl, 63, 46
R = trimethylsilyl, 63, 48
R = hydroxymethyl, 63, 46
R = vinyl, 63, 47
R = 4-cyanophenyl, 63, 46
R = 2-thienyl, 63, 46
R = dimethylamino, 64, 45
R = aminomethyl, 64, 42
R = dimethylphosphino, 64, 48
R = fluoro, 64, 45
R = cyanomethyl, 64, 46
R = mercapto, 64, 47
R = chloro, 64, 46
R = bromo, 64, 46
R = hydroxy, 64, 47
R = trifluoromethyl, 64, 46
R = methoxy, 64, 47
R = trifluoromethoxy, 64, 45
R = cyano, 64, 45
R = phenoxy, 64, 47
R = 2-oxopropyl, 64, 47
R = formyl, 64, 47
R = fluoromethyl, 64, 48
R = carbamoyl, 65, 45
R = carboxy, 65, 45
R = difluoromethyl, 65, 48
R = methoxycarbonyl, 65, 44
R = methylsulfinyl, 65, 42
R = acetyl, 65, 45
R = 2-furyl, 65, 48
R = acetamido, 65, 45